Isomers, calculated energies in kcal/mol (gas phase, no zero-point energy; best shapes found)

CS[C@@H](C)[Si@@](C)(O)NC(F)=S  0.0
CS[C@@H](C)[Si@](C)(O)/N=C(/F)S  11.6 ± 0.8
CS[SiH](C(C)C)N(O)C(F)=S  72.9 ± 0.8
CS[C@@H](C)[Si@@H](C)N(O)C(F)=S  85.5 ± 0.8

C/C=C/C(CC)=C(/C)CC#N  0.0
C=C(C)/C(=C/C(C)C#N)CC  0.5 ± 0.8
C/C=C/C1(C(C)CC#N)CC1  7.8 ± 0.8
CC=C=C(CC)C1(C)CC1=N  50.8 ± 0.8

CC(=O)[C@H]1CC[C@H](C#N)CC1  0.0
C=C(O)[C@H]1CC[C@H](C#N)CC1  10.8 ± 0.8
CC(O)=C1CCC(C#N)CC1  10.9 ± 0.8
C=CC(CCC=C=N)C(C)=O  48.8 ± 0.8

C=C1C[C@@H](F)C[C@@](C)(P)C1  0.0
C=C(CC(C)=P)CC(C)F  18.2 ± 0.7
C=C(C)CC(F)CC(=C)P  21.8 ± 0.7

C1=C2CSCCC2CCC1  0.0
C=CC1=C(CC)CCSC1  18.9 ± 0.7
CCC12CC=C1CSCC2  28.4 ± 0.7
C=CC(=C)C1(CC)CCS1  36.0 ± 0.7
C=CC(=C)C(CC)CC=S  39.4 ± 0.7

CCC(CCB=O)SC  0.0
CCC(B=O)(CC)SC  0.9 ± 0.6
CCC(=S)CCB(C)O  2.5 ± 0.6
CCC1(SC)CCB1O  17.1 ± 0.6

CCCCC(=O)CBr  0.0
BrCC1CCCCO1  0.3 ± 0.6
BrC1CCCCCO1  1.0 ± 0.6
O=CCCCCCBr  3.6 ± 0.6
BrC1CCCCOC1  4.9 ± 0.6
OCCC/C=C/CBr  13.5 ± 0.6
C=CCCC(O)CBr  13.6 ± 0.6
OCCCC/C=C\Br  16.7 ± 0.6
OCCCC/C=C/Br  17.2 ± 0.6

C=C(C)CN=C=[NH+]C(C)(C)C  0.0
CC(C)(C)[N+]#CNCC1CC1  6.5 ± 0.8
CC(C)(C)[NH+]=C=NCC1CC1  6.8 ± 0.8

CC(=O)N[C@H]1CC[C@@H](S(C)(=O)=O)CC1  0.0
CCC(CC/C=N/C(C)=O)S(C)(=O)=O  28.6 ± 1.0
CC(=O)NC1CCC(=S(C)(=O)O)CC1  50.0 ± 1.0
CC(=O)NC1CCC=S(C)(=O)OCC1  63.9 ± 1.0
C=CC(CCC=S(C)(=O)O)NC(C)=O  71.9 ± 1.0

CCC1CCCCC1  0.0
C/C=C/CCCCC  19.0 ± 0.3
C/C=C\CCCCC  20.6 ± 0.3